Easiest reactions found, calculated (electronic energies, gas phase; relative to separate molecules; products apart, ions in contact; closed-shell steps only; from a machine-learned potential)

reaction, reaction energy, barrier (kcal/mol)
C=C=C/C=N\C.SC1=CPCS1>>C=C=C/C=[NH+]\C.[S-]C1=CPCS1  -1.2 ± 0.9  -0.1 ± 0.9
C=C=C/C=N\C.SC1=CPCS1>>C=C(C/C=N\C)C1PCSC1=S  -40.5 ± 0.8  22.8 ± 0.8
C=C=C/C=N\C.SC1=CPCS1>>C/N=C\C=C(/C)C1PCSC1=S  -45.1 ± 0.8  27.0 ± 0.8
C=N[C@]1(C)CCOC[C@@H]1Cl>>C=NC1(C)C=COCC1.Cl  13.8 ± 0.7  63.2 ± 0.7
C=N[C@]1(C)CCOC[C@@H]1Cl>>C=N[C@](C)(CC)[C@@H](Cl)C=O  8.0 ± 0.7  97.2 ± 2.1
C=N[C@]1(C)CCOC[C@@H]1Cl>>C[C@]12C[C@H](CN1)OC[C@@H]2Cl  -13.7 ± 0.7  108.4 ± 0.7
OC1(C/N=C(/F)Cl)CO1>>O=C(CO)C/N=C(/F)Cl  -17.9 ± 0.6  40.8 ± 0.6
OC1(C/N=C(/F)Cl)CO1>>O=CC(O)C/N=C(/F)Cl  -15.5 ± 0.6  45.1 ± 0.6
OC1(C/N=C(/F)Cl)CO1>>Cl.FC1=NCC2(CO2)O1  1.6 ± 0.6  45.9 ± 0.7
OC1(C/N=C(/F)Cl)CO1>>F[C@]1(Cl)NC[C@]2(CO2)O1  -7.3 ± 0.6  55.4 ± 0.6
OC1(C/N=C(/F)Cl)CO1>>F[C@]1(Cl)NC[C@@]2(CO2)O1  -6.1 ± 0.6  57.7 ± 0.6
OC1(C/N=C(/F)Cl)CO1>>C=NC(F)(Cl)CC(=O)O  -35.4 ± 0.6  61.9 ± 0.6
OC1(C/N=C(/F)Cl)CO1>>OC1(Cl)CN=C(F)CO1  -29.1 ± 0.6  62.6 ± 0.6
OC1(C/N=C(/F)Cl)CO1>>O=CC(=O)C/N=C(/F)Cl.[H][H]  13.5 ± 0.6  65.5 ± 0.6
OC1(C/N=C(/F)Cl)CO1>>C=NC(F)Cl.O=C1CO1  21.8 ± 0.6  67.1 ± 0.6
OC1(C/N=C(/F)Cl)CO1>>COC(=O)C/N=C(/F)Cl  -26.2 ± 0.6  67.3 ± 0.6
[SiH3][C@@]12C[C@@]1(Br)C2>>C=C([SiH3])C(=C)Br  -23.2 ± 0.4  41.0 ± 0.4
[SiH3][C@@]12C[C@@]1(Br)C2>>C=C1CC1([SiH3])Br  -4.6 ± 0.4  58.9 ± 2.0
[SiH3][C@@]12C[C@@]1(Br)C2>>CC1(Br)CC1=[SiH2]  7.7 ± 0.4  73.3 ± 2.1